Loss of methanol, calculated (electronic energies, gas phase; products apart, ions in contact; closed-shell steps only; ±3 kJ/mol)

(reaction energy; kJ/mol)
- COC[NH2+]CF → C=[NH+]CF.CO: +33
- C=CCC([O-])(F)OC → C=[C-]CC(=O)F.CO: +145
- COC(C)(N)SC(C)C → CC(=N)SC(C)C.CO: +39
- C=C(C)C(O)/N=C(/N)OC → C=C(C)C(O)N=C=N.CO: +93
- COCC(CN)CF → C=C(CN)CF.CO: +68
- COC(CN)COC(F)(F)F → CO.NC/C=C/OC(F)(F)F: +78
- COC(=O)CC(CN)B(O)O → CO.NCC(C=C=O)B(O)O: +178
- COC(=O)C(CN)CC(C)C → CC(C)CC(=C=O)CN.CO: +180
- CO[C@H]1C[C@@H]1BS → CO.SBC1C=C1: +188
- CCC(OC)C(=O)NCCO → C=NC(=O)C(CC)OC.CO: +171